Loss of acetone, calculated reaction energy (gas phase, electronic energies; products apart; closed-shell steps only; ±0.5 kcal/mol)

(reaction energy; kcal/mol)
C=C(C)OCCN(O)CC → C=CN(O)CC.CC(C)=O: 2.8
C[C@@H]1CO[C@@](C)(Cl)O1 → CC(=O)Cl.CC(C)=O: 1.7
CCOCCCC(C)(C)O → CC(C)=O.CCCOCC: 9.8
CC(=O)CC(=N)N → CC(C)=O.N#CN: 18.7